Partners for C=CCC(=O)O: lowest computed barriers found (gas phase, electronic energies; relative to separate molecules; closed-shell steps only; from a machine-learned potential, ±2 kJ/mol)

barrier and reaction energy in kJ/mol
hydroxyborane → O=C(O)CCCBO   58   -144
methyl vinyl ether → C=CCC(=O)OC(C)OC   98   -82
1-methoxybutadiene → CO[C@H]1C=CCC[C@H]1CC(=O)O   102   -172
dimethylamine → C=CCC(O)(O)N(C)C   138   -1
isoprene → C=CCC(=O)OC(C)C(=C)C   147   -57
hydroxylamine → CC(CC(=O)O)ON   199   -87